Easiest reactions found, calculated (gas phase, electronic energies; products apart; closed-shell steps only; from a machine-learned potential)

reactant: Br/C=C\C=C/c1cccs1
product: Br[C@H]1C=CC=C2SC=C[C@@H]21
barrier: 41.4 ± 0.7 kcal/mol
reaction energy: -1.5 ± 0.7 kcal/mol

reactant: Br/C=C\C=C/c1cccs1
product: BrCC1C=Cc2sccc21
barrier: 93.0 ± 0.7 kcal/mol
reaction energy: -12.1 ± 0.7 kcal/mol

reactant: NC1=[NH+][C-]=CC1
product: NC1=CC[C]N1
barrier: 24.7 ± 0.4 kcal/mol
reaction energy: -12.0 ± 0.4 kcal/mol

reactant: NC1=[NH+][C-]=CC1
product: NC1C=C[C]N1
barrier: 28.2 ± 0.4 kcal/mol
reaction energy: -8.7 ± 0.4 kcal/mol

reactant: NC1=[NH+][C-]=CC1
product: NC1=NC=CC1
barrier: 39.3 ± 0.4 kcal/mol
reaction energy: -53.8 ± 0.4 kcal/mol

reactant: NC1=[NH+][C-]=CC1
product: N=C=CC[C]N
barrier: 41.7 ± 0.4 kcal/mol
reaction energy: 10.8 ± 0.4 kcal/mol

reactant: NC1=[NH+][C-]=CC1
product: N=C1CC=[C-][NH2+]1
barrier: 62.5 ± 0.4 kcal/mol
reaction energy: 14.1 ± 0.4 kcal/mol

reactant: NC1=[NH+][C-]=CC1
product: N=C1CC[C]N1
barrier: 69.7 ± 0.5 kcal/mol
reaction energy: -20.1 ± 0.4 kcal/mol

reactant: C=C(C)C#N
product: [C-]#[N+]C(=C)C
barrier: 58.1 ± 0.3 kcal/mol
reaction energy: 21.3 ± 0.3 kcal/mol

reactant: C=C(C)C#N
product: N#CC1CC1
barrier: 83.0 ± 2.0 kcal/mol
reaction energy: 8.1 ± 0.3 kcal/mol

reactant: C=C(C)C#N
product: C#CC.[C-]#[NH+]
barrier: 111.0 ± 0.4 kcal/mol
reaction energy: 57.6 ± 0.4 kcal/mol

reactant: C=C(C)C#N
product: C=C=C.[C-]#[NH+]
barrier: 111.0 ± 0.4 kcal/mol
reaction energy: 59.0 ± 0.4 kcal/mol

reactant: C=C(C)C#N
product: CC1=CC1=N
barrier: 113.0 ± 0.3 kcal/mol
reaction energy: 46.6 ± 0.3 kcal/mol

reactant: C=C(C)C#N
product: C=C1CC1=N
barrier: 116.7 ± 0.4 kcal/mol
reaction energy: 50.4 ± 0.3 kcal/mol